Calculated reactions (gas phase, no zero-point energy; reactants and products apart; closed-shell steps only)

C/[N:3]=[CH:4]/CO.C1C[CH2:2]C1=[O:1]>>C[NH:3][CH:4](CO)[O:1]C1=[CH:2]CC1
broken C2–H5; formed O1–C4, H5–N3
ΔE = 0 ± 1 kcal/mol; barrier 36 ± 1 kcal/mol

* * *

C[C:1]#CN=C=C=[S:2]>>C[C:1]1=C=NC#C[S:2]1
formed C1–S2
ΔE = 36 ± 2 kcal/mol; barrier 45 ± 2 kcal/mol

S=C=[C:2]=NC#C[CH3:1]>>S=C=[CH:2]N=C=C=[CH2:1]
broken C1–H3; formed C2–H3
ΔE = -10 ± 2 kcal/mol; barrier 63 ± 2 kcal/mol

C[C:1]#CN=[C:2]=C=S>>C[C:1]1=C=N[C:2]1=C=S
formed C1–C2
ΔE = 66 ± 2 kcal/mol; barrier 68 ± 2 kcal/mol

* * *

CC1(/C(=C/[SH:3])[CH2:2][CH3:1])CNC1>>CC1(C(C=[S:3])=[CH2:2])CNC1.[CH4:1]
broken C1–C2, S3–H4; formed C1–H4
ΔE = 18 ± 1 kcal/mol; barrier 68 ± 1 kcal/mol

* * *

O=[C:1]=C1OCC[C:2](=O)[O:3]1>>O=[C:1]1C(=[O:3])OCC[C:2]1=O
broken C2–O3; formed C1–C2
ΔE = -26 ± 1 kcal/mol; barrier 37 ± 1 kcal/mol

O=C1C[CH2:3][O:2]C(=[C:1]=O)O1>>O=C1C[CH2:3][C:1](=O)C(=[O:2])O1
broken O2–C3; formed C1–C3
ΔE = -46 ± 1 kcal/mol; barrier 41 ± 2 kcal/mol

O=[C:1]=C1OC[CH2:2][C:3](=O)[O:4]1>>O=[CH:1]C(OC[CH:2]=[C:3]=O)=[O:4]
broken C2–H5, C3–O4; formed C1–H5
ΔE = -14 ± 1 kcal/mol; barrier 51 ± 1 kcal/mol

O=[C:1]=[C:2]1OCC[C:3](=[O:4])O1>>O=[C:1]1[C@:2]23OCC[C@:3]2(O3)[O:4]1
formed C1–O4, C2–C3
ΔE = 29 ± 1 kcal/mol; barrier 53 ± 1 kcal/mol

O=C=C1OC[CH2:1][C:2](=O)[O:3]1>>O=C=C(OC[CH:1]=[C:2]=O)[OH:3]
broken C1–H4, C2–O3; formed O3–H4
ΔE = 25 ± 1 kcal/mol; barrier 70 ± 1 kcal/mol

O=C=C1OC[CH2:1]C(=[O:2])O1>>O=C=C1OC[CH:1]=C([OH:2])O1
broken C1–H3; formed O2–H3
ΔE = 18 ± 1 kcal/mol; barrier 72 ± 1 kcal/mol

* * *

C1=NO[C:1]2=[C:2]1[O:3]C2.C[BH:4]/[CH:5]=C(/O)[NH2:6]>>C[BH-:4]1[O+:3]2C[CH:1]3ON=C[C:2]32[CH:5]1C(O)=[NH:6]
broken N6–H7; formed C1–H7, C2–C5, O3–B4
ΔE = -46 ± 1 kcal/mol; barrier 13 ± 1 kcal/mol

C1=NOC2=[C:1]1[O:2]C2.C[BH:3]/[CH:4]=C(\N)O>>C[BH:3][O:2]Cc1onc[c:1]1/[CH:4]=C(\N)O
broken C1–O2, B3–C4; formed C1–C4, O2–B3
ΔE = -99 ± 1 kcal/mol; barrier 13 ± 1 kcal/mol

C1=[N:1]O[C:2]2=C1OC2.C[BH:3]/[CH:4]=[C:5](/O)[NH2:6]>>C[BH-:3]1[CH:4]2[C:2]34COC3=C[N:1](O4)[C:5]2(O)[NH2+:6]1
formed N1–C5, C2–C4, B3–N6
ΔE = -13 ± 1 kcal/mol; barrier 27 ± 1 kcal/mol

* * *

C[C:3](C1C=C[CH2:1]C=[CH:2]1)=[CH2:4]>>C[C:3]1([CH3:4])[C@H]2C=C[CH:1]=C[C@H:2]21
broken C1–H5; formed C2–C3, C4–H5
ΔE = -1 ± 1 kcal/mol; barrier 42 ± 1 kcal/mol

C=[C:3](C)[CH:1]1C=C[CH2:2]C=C1>>C=[CH:3]C.c1c[cH:2]cc[cH:1]1
broken C1–C3, C2–H4; formed C3–H4
ΔE = -10 ± 1 kcal/mol; barrier 56 ± 1 kcal/mol

C=C(C)C1[CH:1]=C[CH2:4][CH:3]=[CH:2]1>>C=C(C)[C@@H]1[C@H:1]2C=[CH:4][CH2:3][C@@H:2]12
broken C4–H5; formed C1–C2, C3–H5
ΔE = 11 ± 1 kcal/mol; barrier 68 ± 1 kcal/mol

C1=CC(C([CH3:3])=[CH2:4])[CH:2]=[CH:1]C1>>C1=C[C@@H]2C(=[CH2:3])[CH2:4][C@H:1](C1)[CH2:2]2
broken C3–H5; formed C1–C4, C2–H5
ΔE = -11 ± 1 kcal/mol; barrier 71 ± 2 kcal/mol

C[C:3]([CH:1]1C=CC[CH:2]=C1)=[CH2:4]>>C1=C[CH:1]=C[CH2:2]C1.C[C:3]#[CH:4]
broken C1–C3, C4–H5; formed C2–H5
ΔE = 37 ± 1 kcal/mol; barrier 73 ± 1 kcal/mol

* * *

N#C[C@H:3]1C=[CH:4][C@@H](S)[CH:1]=[CH:2]1>>N#C[C:3]1=C[C@H:4]2[C@@H](S)[C@H:1]2[CH2:2]1
broken C3–H5; formed C1–C4, C2–H5
ΔE = 8 ± 1 kcal/mol; barrier 59 ± 1 kcal/mol

N#C[C@@H:2]1C=[CH:1][C@H](S)[CH:4]=[CH:3]1>>N#C[C:2]1=C[C@H:1]2[C@H](S)[C@H:4]2[CH2:3]1
broken C2–H5; formed C1–C4, C3–H5
ΔE = 7 ± 1 kcal/mol; barrier 62 ± 1 kcal/mol

N#C[C@@H]1[CH:2]=[CH:1][C@H:4](S)C=[CH:3]1>>N#C[C@@H]1[C@@H:2]2[CH2:1][C:4](S)=C[C@H:3]12
broken C4–H5; formed C1–H5, C2–C3
ΔE = 7 ± 1 kcal/mol; barrier 64 ± 1 kcal/mol

S[C@@H]1C=C[C@H:1]([C:2]#[N:3])C=C1>>S[C@@H]1C=C[C@:1]2(C=C1)[CH:2]=[N:3]2
broken C1–H4; formed C1–N3, C2–H4
ΔE = 36 ± 1 kcal/mol; barrier 68 ± 2 kcal/mol

* * *

OC[C@@:1]12COCO[C@:2]1([Cl:3])[O:4]2>>OC[C:1]1([Cl:3])COCO[C:2]1=[O:4]
broken C1–O4, C2–Cl3; formed C1–Cl3
ΔE = -31 ± 1 kcal/mol; barrier 39 ± 1 kcal/mol

OC[C@@]12CO[CH2:1][O:2][C@:3]1(Cl)[O:4]2>>OCC1([C:3](Cl)=[O:2])CO[CH2:1][O:4]1
broken C1–O2, C3–O4; formed C1–O4
ΔE = -23 ± 1 kcal/mol; barrier 44 ± 1 kcal/mol

OC[C@:1]12[CH2:2][O:3][CH2:4][O:5][C@@:6]1(Cl)[O:7]2>>OC[CH:1]([CH:2]=[O:3])[C:6](Cl)=[O:7].[CH2:4]=[O:5]
broken C1–O7, C2–H8, O3–C4, O5–C6; formed C1–H8
ΔE = -7 ± 1 kcal/mol; barrier 46 ± 1 kcal/mol

C1OC[C@:3]2([CH2:2][OH:1])[C@:4]([Cl:5])(O1)[O:6]2>>C1OC[CH:3]([CH:2]=[O:1])[C:4](=[O:6])O1.[ClH:5]
broken O1–H7, C2–H8, C3–O6, C4–Cl5; formed C3–H8, Cl5–H7
ΔE = -24 ± 1 kcal/mol; barrier 48 ± 1 kcal/mol

Cl[C@:3]12OCOC[C@@]1([CH2:2][OH:1])[O:4]2>>Cl[C@@:3]1([OH:1])OCOC[C@]12[CH2:2][O:4]2
broken O1–C2, C3–O4; formed O1–C3, C2–O4
ΔE = -5 ± 1 kcal/mol; barrier 66 ± 1 kcal/mol

* * *

CC(C)[C@@H]1C=C[C@H:2]([N:3](C)[CH3:4])C=[CH:1]1>>CC(C)C1C=C[CH:2]=C[CH2:1]1.C[N:3]=[CH2:4]
broken C2–N3, C4–H5; formed C1–H5
ΔE = 15 ± 1 kcal/mol; barrier 52 ± 1 kcal/mol

* * *

O=C(Br)/C([CH2:3][N:2]=[NH:1])=[N:4]\Cl>>O=C(Br)C(=[CH2:3])[NH:4]Cl.[N:1]#[N:2]
broken N1–H5, N2–C3; formed N4–H5
ΔE = -53 ± 1 kcal/mol; barrier 10 ± 1 kcal/mol

Cl/N=C(/CN=[NH:1])[C:2](Br)=[O:3]>>Cl/N=C1/CN=[N:1][C:2]1(Br)[OH:3]
broken N1–H4; formed N1–C2, O3–H4
ΔE = -6 ± 1 kcal/mol; barrier 39 ± 1 kcal/mol

N=N[CH2:1]/C(C(=O)Br)=[N:2]/Cl>>N=N/[CH:1]=C(\C(=O)Br)[NH:2]Cl
broken C1–H3; formed N2–H3
ΔE = 3 ± 1 kcal/mol; barrier 58 ± 1 kcal/mol

O=C(Br)/C(=N\Cl)[CH2:2]N=[NH:1]>>O=C(Br)C(=N\Cl)/[CH:2]=N/[NH2:1]
broken C2–H3; formed N1–H3
ΔE = -10 ± 1 kcal/mol; barrier 59 ± 1 kcal/mol

Cl/N=C(/[CH2:2]N=[NH:1])[C:3](Br)=[O:4]>>Cl/N=C1/[CH:2]=N[NH:1][C:3]1(Br)[OH:4]
broken C2–H5; formed N1–C3, O4–H5
ΔE = -16 ± 1 kcal/mol; barrier 67 ± 1 kcal/mol

Cl/N=[C:3](\C(Br)=[O:4])[CH2:2]N=[NH:1]>>ClN=[C:3]=C(Br)[O:4][NH:1]N=[CH2:2]
broken C2–C3; formed N1–O4
ΔE = 67 ± 1 kcal/mol; barrier 77 ± 1 kcal/mol

* * *

CC#C[C@@H]1[CH:2]=[CH:1][C@H:4](C(=O)O)C=[CH:3]1>>CC#C[C@@H]1[C@H:2]2[CH2:1][C:4](C(=O)O)=C[C@@H:3]12
broken C4–H5; formed C1–H5, C2–C3
ΔE = 3 ± 1 kcal/mol; barrier 57 ± 1 kcal/mol

CC#C[C@@H]1[CH:2]=[CH:1][C@H:4](C(=O)O)C=[CH:3]1>>CC#C[C@@H]1[C@@H:2]2[CH2:1][C:4](C(=O)O)=C[C@H:3]12
broken C4–H5; formed C1–H5, C2–C3
ΔE = 3 ± 1 kcal/mol; barrier 58 ± 1 kcal/mol

CC#C[C@@H:2]1C=[CH:1][C@H](C(=O)O)[CH:4]=[CH:3]1>>CC#C[C:2]1=C[C@@H:1]2[C@H](C(=O)O)[C@@H:4]2[CH2:3]1
broken C2–H5; formed C1–C4, C3–H5
ΔE = 4 ± 1 kcal/mol; barrier 58 ± 1 kcal/mol

* * *

O=C=[C:4]=C[O:3][CH2:2][NH2:1]>>O=C=[CH:4]C=[O:3].[NH:1]=[CH2:2]
broken N1–H5, C2–O3; formed C4–H5
ΔE = 3 ± 1 kcal/mol; barrier 24 ± 1 kcal/mol

N[CH2:1][O:2]C=[C:3]=C=O>>N[CH2:1][C:3](=C=O)C=[O:2]
broken C1–O2; formed C1–C3
ΔE = -21 ± 1 kcal/mol; barrier 34 ± 1 kcal/mol

N[CH2:1][O:2]C=C=C=[O:3]>>N[CH2:1][O:3]C#CC=[O:2]
broken C1–O2; formed C1–O3
ΔE = 17 ± 1 kcal/mol; barrier 44 ± 1 kcal/mol

O=C=C=C[O:3][CH2:2][NH2:1]>>O=C=C=C[OH:3].[NH:1]=[CH2:2]
broken N1–H4, C2–O3; formed O3–H4
ΔE = 21 ± 1 kcal/mol; barrier 46 ± 1 kcal/mol

N[CH2:1][O:2][CH:3]=C=[C:4]=O>>N[CH:1]=[O:2].O=[CH:4]C#[CH:3]
broken C1–H5, O2–C3; formed C4–H5
ΔE = 9 ± 1 kcal/mol; barrier 58 ± 1 kcal/mol

O=C=[C:3]=[CH:2]OC[NH2:1]>>O=C=[CH:3][CH:2]1OC[NH:1]1
broken N1–H4; formed N1–C2, C3–H4
ΔE = 8 ± 1 kcal/mol; barrier 62 ± 1 kcal/mol